Easiest reactions found, calculated (gas phase, no zero-point energy; products apart; closed-shell steps only; machine-learned potential)

# CS/C=C\OS(=O)(=O)O
1. CSCC=O.O=S(=O)=O; barrier 158 ± 3 kJ/mol   ΔE 64 ± 3 kJ/mol
2. CS/C=C\O.O=S(=O)=O; barrier 160 ± 3 kJ/mol   ΔE 83 ± 3 kJ/mol

# C=CC(F)(F)F
1. FCC=C(F)F; barrier 322 ± 2 kJ/mol   ΔE 71 ± 2 kJ/mol
2. FC1CC1(F)F; barrier 358 ± 2 kJ/mol   ΔE 125 ± 2 kJ/mol
3. C=C=C(F)F.F; barrier 364 ± 2 kJ/mol   ΔE 200 ± 2 kJ/mol
4. C=C(F)C(F)F; barrier 549 ± 2 kJ/mol   ΔE 56 ± 2 kJ/mol

# C=C=C1BOCC(Cl)=C1Cl
1. C=CC1=BOCC(Cl)=C1Cl; barrier 289 ± 4 kJ/mol   ΔE 159 ± 3 kJ/mol
2. C=CC1=C(Cl)C(Cl)=COB1; barrier 309 ± 3 kJ/mol   ΔE -82 ± 3 kJ/mol
3. C#CC1=C=C(Cl)COB1.Cl; barrier 343 ± 3 kJ/mol   ΔE 259 ± 3 kJ/mol
4. C=C=C1[BH-]2[O+]=CC(Cl)C21Cl; barrier 360 ± 3 kJ/mol   ΔE 246 ± 3 kJ/mol
5. C#CC1=C(Cl)C(Cl)COB1; barrier 364 ± 3 kJ/mol   ΔE 15 ± 3 kJ/mol